Calculated reaction energies (electronic energies, gas phase; products apart; ±0.6 kcal/mol)

reaction, reaction energy (kcal/mol)
NN1[SiH2]/C1=C1\CON1 >> N=C(C[O-])C1=[N+](N)[SiH2]1  -11.9
NN1[SiH2]/C1=C1\CON1 >> N=C1COC12[SiH2]N2N  -47.3
NN1[SiH2]/C1=C1\CON1 >> C1ON=C1C1=N[SiH2]1.N  -29.6
NN1[SiH2]/C1=C1\CON1 >> N/N=C1/[SiH2]C12CON2  2.4
NN1[SiH2]/C1=C1\CON1 >> C=C(NO)[C-]1[SiH2][N+]1=N  -17.4